Isomers by computed energy, kcal/mol (gas phase, no zero-point energy; best shapes found; ±0.6 kcal/mol)

| isomer | energy |
|---|---|
| COC(=O)CC(N)=O | 0.0 |
| COC(=O)/C=C(\N)O | 11.6 |
| COC(=O)CC(=N)O | 13.0 |
| CO/C(O)=C/C(=N)O | 26.0 |

| isomer | energy |
|---|---|
| CO/C(C(N)=O)=C(\C)F | 0.0 |
| CO/C(C(=N)O)=C(\C)F | 12.5 |
| C=C(F)/C(OC)=C(\N)O | 18.5 |
| CO[C@]1([C@@H](C)F)OC1=N | 31.1 |

| isomer | energy |
|---|---|
| CC/C(=N\O)ON | 0.0 |
| CC/C(=N/O)ON | 3.8 |
| CCC(N=O)ON | 18.4 |

| isomer | energy |
|---|---|
| CCC1=NC(OC=O)C1 | 0.0 |
| C=CC1=NC(OCO)C1 | 23.6 |
| C[C@H]1OCO[C@@H]2CC1=N2 | 50.5 |
| C/C=C1/CC2OCON12 | 50.8 |

| isomer | energy |
|---|---|
| C=C1C=NC(C2=CC2=O)=N1 | 0.0 |
| C=c1cnc(=C=C=C=O)[nH]1 | 3.6 |
| O=C=C=C1C[C@]23C=N[C@@]12N3 | 77.3 |

| isomer | energy |
|---|---|
| C[C@]12NCC[C@H]1S2 | 0.0 |
| CC1=C(S)CCN1 | 2.4 |
| CC1(S)C=CCN1 | 7.3 |
| C=C1[NH2+]CC[C-]1S | 57.2 |